Retro-[2+2] cycloaddition, calculated (electronic energies, gas phase; products apart; closed-shell steps only)

reaction energy, barrier in kcal/mol
NC(=C=S)[C@@H]1[C@H](O)OP1Br → NC(=C=S)/C=C\O.O=PBr: +9.3 ± 0.7, 25.1 ± 0.7
CN[C@@]12CS[C@@H]1CO2 → C=O.CNC1=CSC1: +16.5 ± 0.6, 38.4 ± 0.6
CC/C(C)=N/C1CNO1 → C=N.CC/C(C)=N/C=O: -35.1 ± 0.6, 40.0 ± 2.1
C=C=C(C)/C=C1/NCO1 → C=C=C(C)C=C=N.C=O: +13.5 ± 0.6, 47.1 ± 0.6
CC(C)(C)C1(C)NCN1O → C=NO.CC(=N)C(C)(C)C: -0.9 ± 0.7, 51.7 ± 2.1
S=C1CCC12COCO2 → C=C1COCO1.C=C=S: +23.0 ± 0.6, 52.6 ± 2.1
CC1(C)COC1(C)O → C=O.CC(C)=C(C)O: +19.7 ± 0.3, 54.7 ± 0.3
CC1(C)COC1(C)O → C=C(C)C.CC(=O)O: -10.2 ± 0.3, 55.5 ± 0.3
C=C[C@@H]1C=N[C@H]1OC → C#N.C=C/C=C/OC: -4.0 ± 0.6, 57.4 ± 0.6
C=C(CC)C1=NCC1 → C=C.C=C(C#N)CC: +2.9 ± 0.6, 57.8 ± 2.1
CCC1(C)CCN1C → C=C.CC/C(C)=N\C: +13.6 ± 0.6, 65.3 ± 2.1
CCC1=COC1(C)O → C#CCC.CC(=O)O: -2.3 ± 0.3, 67.6 ± 0.4